Calculated reaction energies (gas phase, electronic energies; products apart; ±0.8 kcal/mol)

# C/N=N/SN/C(=C\O)CNC

| product | reaction energy (kcal/mol) | kind |
|---|---|---|
| CNCC(=N)C(O)N(C)N=S | -5.4 | [3,3] sigmatropic shift |
| C/N=N/S.CNCC(=N)C=O | 10.5 |  |
| C=NNSN/C(=C\O)CNC | 5.4 | [1,3] hydrogen shift |
| C/N=N/SN[C@H]1CN(C)[C@@H]1O | 4.8 |  |